Calculated reaction path (gas phase, electronic energies; ±0.02 eV)

O=C(Cl)C1=N[C@H]2O[C@@H]12 → O=CC1N=C1C(=O)Cl

Reactant (Å):
O -0.38 2.53 0.21
C 0.06 1.71 -0.55
Cl 0.75 2.13 -2.10
C 0.06 0.26 -0.25
N 0.56 -0.71 -0.94
C 0.13 -1.65 0.18
O 0.80 -1.25 1.35
C -0.40 -0.54 0.95
H -0.14 -2.67 0.01
H -1.20 -0.44 1.66

Transition state (Å), 1.15 eV above it:
O 1.13 2.02 0.53
C 0.59 1.49 -0.38
Cl 0.38 2.22 -1.97
C -0.08 0.17 -0.37
N 0.29 -0.85 -1.14
C 0.01 -1.59 -0.06
O -0.15 -0.41 1.99
C -0.74 -0.60 0.88
H 0.65 -2.41 0.26
H -1.83 -0.64 0.77

Product (Å), at -1.02 eV:
O 1.50 2.10 0.01
C 0.91 1.47 -0.81
Cl 0.60 2.03 -2.43
C 0.35 0.12 -0.56
N -0.27 -0.78 -1.17
C 0.12 -0.99 0.34
O -1.01 -1.58 2.33
C -1.01 -0.96 1.29
H 0.91 -1.71 0.53
H -1.86 -0.32 0.99

Changing bonds at start, saddle and product (Å; atoms numbered as listed): C4–C8 1.52, 1.61, 2.54; C6–O7 1.41, 2.37, 2.36; C4–C6 1.96, 1.79, 1.45